Isomers, calculated energies in kJ/mol (gas phase, no zero-point energy; best shapes found; ±2 kJ/mol)

isomer,energy
CC/C(OC)=C(/F)N=C=O,0
COC1=C(F)OC(=N)C1C,36
CC/C(OC)=C(/F)OC#N,134
C/C=C(/OC)C1(F)OC1=N,157

isomer,energy
N=C1SCCC1O,0
C/C=C(/O)C(N)=S,24
NC1=C(O)CCS1,30
NC(=S)C1(O)CC1,59
N=C=C(O)CCS,163
NC1=C(O)[CH-]C[SH+]1,268